Computed reactions, easiest found (gas phase, no zero-point energy; products apart; closed-shell steps only)

reactant: CO/C(=C(/O)SC)C(C)(C)P
product: COC(=C=O)C(C)(C)P.CS
barrier: 199 ± 3 kJ/mol
reaction energy: +93 ± 3 kJ/mol

reactant: CO/C(=C(/O)SC)C(C)(C)P
product: C=[O+][C-](C(O)SC)C(C)(C)P
barrier: 226 ± 3 kJ/mol
reaction energy: +188 ± 3 kJ/mol

reactant: CO/C(=C(/O)SC)C(C)(C)P
product: C[S+]1COC(C(C)(C)P)[C-]1O
barrier: 313 ± 9 kJ/mol
reaction energy: +169 ± 3 kJ/mol

reactant: C[C@H]1C(=O)CC[C@@H]1S
product: C/C=C(/O)CCC=S
barrier: 222 ± 3 kJ/mol
reaction energy: +122 ± 2 kJ/mol

reactant: C[C@H]1C(=O)CC[C@@H]1S
product: CC1C=CCC1=O.S
barrier: 304 ± 3 kJ/mol
reaction energy: +87 ± 2 kJ/mol

reactant: C[C@H]1C(=O)CC[C@@H]1S
product: CC[C@@H]1SC(=O)[C@@H]1C
barrier: 305 ± 2 kJ/mol
reaction energy: +12 ± 2 kJ/mol

reactant: C[C@H]1C(=O)CC[C@@H]1S
product: C[C@H]1C(O)=CC[C@@H]1S
barrier: 317 ± 2 kJ/mol
reaction energy: +48 ± 2 kJ/mol

reactant: C[C@H]1C(=O)CC[C@@H]1S
product: CCC(=O)CCC=S
barrier: 322 ± 2 kJ/mol
reaction energy: +69 ± 2 kJ/mol

reactant: C[C@H]1C(=O)CC[C@@H]1S
product: CC1=C(O)CCC1S
barrier: 324 ± 2 kJ/mol
reaction energy: +36 ± 2 kJ/mol

reactant: C[C@H]1C(=O)CC[C@@H]1S
product: CCC(=O)C(C)C=S
barrier: 325 ± 2 kJ/mol
reaction energy: +69 ± 2 kJ/mol

reactant: C[C@H]1C(=O)CC[C@@H]1S
product: C=CC(S)CCC=O
barrier: 351 ± 2 kJ/mol
reaction energy: +109 ± 2 kJ/mol

reactant: C[C@H]1C(=O)CC[C@@H]1S
product: CCC(S)CC=C=O
barrier: 367 ± 2 kJ/mol
reaction energy: +99 ± 2 kJ/mol

reactant: C[C@H]1C(=O)CC[C@@H]1S
product: C[C@H]1[C@H]2CC[C@@H]1SO2
barrier: 402 ± 2 kJ/mol
reaction energy: +91 ± 2 kJ/mol

reactant: NCCC1[SiH2]C1=O
product: O=C1[NH2+]CCC1[SiH2-]
barrier: 58 ± 2 kJ/mol
reaction energy: +23 ± 2 kJ/mol

reactant: NCCC1[SiH2]C1=O
product: NC/C=C/C(O)=[SiH2]
barrier: 209 ± 3 kJ/mol
reaction energy: +26 ± 2 kJ/mol

reactant: CCC1(COC)CO1
product: CCC(C=O)COC
barrier: 245 ± 8 kJ/mol
reaction energy: -78 ± 1 kJ/mol

reactant: CCC1(COC)CO1
product: CC/C(=C\OC)CO
barrier: 257 ± 1 kJ/mol
reaction energy: -45 ± 1 kJ/mol

reactant: CCC1(COC)CO1
product: C/C=C(\CO)COC
barrier: 262 ± 1 kJ/mol
reaction energy: -30 ± 1 kJ/mol

reactant: CCC1(COC)CO1
product: CC/C(=C/OC)CO
barrier: 267 ± 1 kJ/mol
reaction energy: -42 ± 1 kJ/mol

reactant: CCC1(COC)CO1
product: CCCC(=O)COC
barrier: 271 ± 8 kJ/mol
reaction energy: -96 ± 1 kJ/mol

reactant: C=C(F)C[C@](C)(OC)[C@@H](C)Br
product: C=C(C)F.C=C(OC)C(C)Br
barrier: 247 ± 3 kJ/mol
reaction energy: +73 ± 3 kJ/mol

reactant: C=C(F)C[C@](C)(OC)[C@@H](C)Br
product: C=C(C)F.CO/C(C)=C(\C)Br
barrier: 260 ± 4 kJ/mol
reaction energy: +88 ± 3 kJ/mol

reactant: C=C(F)C[C@](C)(OC)[C@@H](C)Br
product: C=C(F)/C=C(/C)C(C)Br.CO
barrier: 290 ± 3 kJ/mol
reaction energy: +58 ± 3 kJ/mol

reactant: C=C(F)C[C@](C)(OC)[C@@H](C)Br
product: CO[C@@]1([C@@H](C)Br)CC[C@H](F)C1
barrier: 478 ± 4 kJ/mol
reaction energy: -69 ± 3 kJ/mol

reactant: CC[C@H]1C(C)=NC(=N)C[C@@H]1C
product: CC[C@@H](C(C)=N)[C@@H](C)CC#N
barrier: 246 ± 3 kJ/mol
reaction energy: +14 ± 3 kJ/mol

reactant: CC[C@H]1C(C)=NC(=N)C[C@@H]1C
product: CCC(/C(C)=N\C#N)C(C)C
barrier: 436 ± 3 kJ/mol
reaction energy: +41 ± 3 kJ/mol